Computed reactions, easiest found (gas phase, no zero-point energy; products apart; closed-shell steps only)

reaction, barrier, reaction energy (eV)
CON(CO)C(C)O>>C=O.CONC(C)O,1.91 ± 0.02,0.78 ± 0.02
CON(CO)C(C)O>>CC(O)/N=C\O.CO,2.63 ± 0.03,-1.19 ± 0.02
CON(CO)C(C)O>>C=O.CC(O)NCO,2.67 ± 0.09,-0.80 ± 0.02
C=C(C)C(=O)OCO>>C=C(C)C(=O)O.C=O,1.04 ± 0.01,0.73 ± 0.01
C=C(C)C(=O)OCO>>CC1(C)OCOC1=O,2.77 ± 0.02,-0.29 ± 0.01
C=C(C)C(=O)OCO>>CC(C)=C=O.O=CO,2.86 ± 0.01,0.72 ± 0.01
NC[C@]1([SiH3])CCS[C@@H]1CCO>>C=C[C@H]1SCC[C@@]1([SiH3])CN.O,3.37 ± 0.03,0.48 ± 0.03
NC[C@]1([SiH3])CCS[C@@H]1CCO>>C=O.C[C@H]1SCC[C@@]1([SiH3])CN,4.09 ± 0.03,0.85 ± 0.03